Computed barriers and reaction energies (gas phase, electronic energies; reactants and products apart; closed-shell steps only; machine-learned potential)

O/[CH:4]=C(/F)[CH2:3][CH2:2]C=[CH2:1]>>O[CH:4](C(F)=[CH2:3])[CH2:1]C=[CH2:2]
broken C2-C3; formed C1-C4
barrier 34.9 ± 0.6 kcal/mol; ΔE = -1.6 ± 0.6 kcal/mol

F/[C:3](=C/[OH:4])CC[CH:2]=[CH2:1]>>F[C:3]1(C=[O:4])CC[CH2:2][CH2:1]1
broken O4-H5; formed C1-C3, C2-H5
barrier 40.4 ± 0.6 kcal/mol; ΔE = -29.5 ± 0.6 kcal/mol

F/C(=C/[OH:3])CC[CH:2]=[CH2:1]>>FC1=C[O:3][CH2:1][CH2:2]CC1
broken O3-H4; formed C1-O3, C2-H4
barrier 62.2 ± 0.6 kcal/mol; ΔE = -9.3 ± 0.6 kcal/mol

C=CC[CH2:1]/[C:2](=C\O)[F:3]>>C=CC[CH:1]=[C:2]=CO.[FH:3]
broken C1-H4, C2-F3; formed F3-H4
barrier 73.8 ± 0.6 kcal/mol; ΔE = +24.9 ± 0.6 kcal/mol

CN=C=C(C)[CH:1]([OH:2])[OH:3]>>CN=C=C(C)[CH:1]=[O:3].[OH2:2]
broken C1-O2, O3-H4; formed O2-H4
barrier 43.4 ± 0.6 kcal/mol; ΔE = +2.4 ± 0.6 kcal/mol

CN=[C:1]=C(C)[CH:2](O)[OH:3]>>C/N=[C:1](/C(C)=[CH:2]/O)[OH:3]
broken C2-O3; formed C1-O3
barrier 50.1 ± 0.6 kcal/mol; ΔE = -17.7 ± 0.6 kcal/mol

CN=C=[C:1](C)[CH:2](O)[OH:3]>>CN=C=[CH:1]C.O[CH:2]=[O:3]
broken C1-C2, O3-H4; formed C1-H4
barrier 55.9 ± 0.6 kcal/mol; ΔE = +1.8 ± 0.6 kcal/mol

CC(C(O)O)=[C:2]=N[CH3:1]>>C/C(C(O)O)=[CH:2]\N=[CH2:1]
broken C1-H3; formed C2-H3
barrier 76.0 ± 0.6 kcal/mol; ΔE = -7.7 ± 0.6 kcal/mol

C1CC[C:2]([SH:1])([Cl:3])C1>>C1CC[C:2](=[S:1])C1.[ClH:3]
broken S1-H4, C2-Cl3; formed Cl3-H4
barrier 39.3 ± 0.5 kcal/mol; ΔE = +12.4 ± 0.5 kcal/mol

S[C:1]1([Cl:2])CCC[CH2:3]1>>S[C:1]1=[CH:3]CCC1.[ClH:2]
broken C1-Cl2, C3-H4; formed Cl2-H4
barrier 40.2 ± 0.5 kcal/mol; ΔE = +15.1 ± 0.5 kcal/mol

Cl[C:2]1([SH:1])CCC[CH2:3]1>>Cl[C:2]1=[CH:3]CCC1.[SH2:1]
broken S1-C2, C3-H4; formed S1-H4
barrier 70.2 ± 2.1 kcal/mol; ΔE = +19.0 ± 0.5 kcal/mol

Cl[C:2]1([SH:1])CCC[CH2:3]1>>Cl[C:2](CCC[CH3:3])=[S:1]
broken S1-H4, C2-C3; formed C3-H4
barrier 78.0 ± 0.5 kcal/mol; ΔE = +10.8 ± 0.5 kcal/mol

Cl[C:2]1([SH:1])CCC[CH2:3]1>>Cl[C@@H:2]1CCC[C@@H:3]1[SH:1]
broken S1-C2, C3-H4; formed S1-C3, C2-H4
barrier 91.2 ± 0.5 kcal/mol; ΔE = -0.1 ± 0.5 kcal/mol

CCC(F)[C:2]1=NC=[O+][BH2-:1]1>>CC[C@H](F)[C@H:2]1N=CO[BH:1]1
broken B1-H3; formed C2-H3
barrier 3.5 ± 0.6 kcal/mol; ΔE = -23.3 ± 0.6 kcal/mol

CCC(F)[C:2]1=NC=[O+][BH2-:1]1>>CC[C@H](F)[C@@H:2]1N=CO[BH:1]1
broken B1-H3; formed C2-H3
barrier 5.1 ± 0.6 kcal/mol; ΔE = -22.9 ± 0.6 kcal/mol

C[CH2:3][CH:1](C1=NC=[O+][BH2-]1)[F:2]>>C/[CH:3]=[CH:1]/C1=NC=[O+][BH2-]1.[FH:2]
broken C1-F2, C3-H4; formed F2-H4
barrier 64.8 ± 0.6 kcal/mol; ΔE = +8.1 ± 0.6 kcal/mol

C[CH2:3]C(F)[C:1]1=NC=[O+:2][BH2-]1>>C[C@@H:3]1[C@H](F)[C@@:1]12[BH2-][OH+:2]C=N2
broken C3-H4; formed C1-C3, O2-H4
barrier 70.8 ± 0.7 kcal/mol; ΔE = +42.1 ± 0.7 kcal/mol

C=[C:1]=C(P)C=[CH2:2].N=NC#C[CH:4]=[CH2:3]>>C=[C:1]1C(P)=C[CH2:2][CH2:3][CH:4]1C#CN=N
formed C1-C4, C2-C3
barrier 20.8 ± 0.8 kcal/mol; ΔE = -57.8 ± 0.8 kcal/mol

CCO[C:1]1(C)[CH2:2][NH:3][C:4]1(C)C>>CCO[C:1](C)=[C:4](C)C.[CH2:2]=[NH:3]
broken C1-C2, N3-C4
barrier 63.2 ± 2.1 kcal/mol; ΔE = +18.0 ± 0.7 kcal/mol

CC[O:1][C:2]1([CH3:3])CNC1(C)C>>CC1(C)NC[C:2]1=[CH2:3].CC[OH:1]
broken O1-C2, C3-H4; formed O1-H4
barrier 73.7 ± 0.7 kcal/mol; ΔE = +22.0 ± 0.7 kcal/mol

CCOC1(C)C[NH:1][C:2]1(C)[CH3:3]>>CCOC1(C)C[N:1]=[C:2]1C.[CH4:3]
broken N1-H4, C2-C3; formed C3-H4
barrier 87.0 ± 2.1 kcal/mol; ΔE = +16.3 ± 0.7 kcal/mol